Easiest calculated reactions found for N=C=NCC(=O)O, by partner (electronic energies, gas phase; reactants and products apart; closed-shell steps only; from a machine-learned potential)

- imidazole → O=C(O)C/N=C1\N[C@H]2C=N[C@@H]1N2 (barrier 40 ± 1 kcal/mol, reaction energy 7 ± 1 kcal/mol)
- trimethylphosphine → CP(C)CC(=O)CN=C=N.O (barrier 79 ± 1 kcal/mol, reaction energy 7 ± 1 kcal/mol)
- hydroxylamine → NO/C(N)=N\CC(=O)O (barrier 38 ± 1 kcal/mol, reaction energy -21 ± 1 kcal/mol)
- acetic acid → CC(O)OC(=N)/N=C/C(=O)O (barrier 56 ± 1 kcal/mol, reaction energy 4 ± 1 kcal/mol)
- methyl vinyl ether → C=NC(=N)CC(OC)C(=O)O (barrier 59 ± 2 kcal/mol, reaction energy -17 ± 1 kcal/mol)
- phosphine → N/C(P)=N/CC(=O)O (barrier 53 ± 1 kcal/mol, reaction energy -21 ± 1 kcal/mol)
- aniline → N=C1[C@H]2C=C[C@H](C=C2N)N1CC(=O)O (barrier 44 ± 1 kcal/mol, reaction energy 10 ± 1 kcal/mol)
- phosphaethene → CPOC(=O)CN=C=N (barrier 13 ± 1 kcal/mol, reaction energy -33 ± 1 kcal/mol)
- 1-methoxybutadiene → COC1C=CCN(CC(=O)O)C1=N (barrier 36 ± 1 kcal/mol, reaction energy -32 ± 1 kcal/mol)